Computed barriers for different R in [R]C(=O)CC(=O)Br ([1,3] hydrogen shift) (electronic energies, gas phase; closed-shell steps only; lowest routes found; from a machine-learned potential, ±2 kJ/mol)

R = fluoromethyl: O=C(Br)CC(=O)CF → O=C(Br)/C=C(/O)CF

R,barrier relative to R = H / kJ/mol,reaction energy / kJ/mol
trimethylsilyl,-28,-2
H,0,3
fluoromethyl,0,7
cyano,12,11
hydroxy,14,26
carboxy,22,22
(R = H: 250 kJ/mol)